Retro-[4+2] cycloaddition, calculated (gas phase, electronic energies; products apart; closed-shell steps only; machine-learned potential)

barrier, reaction energy in kcal/mol
CC1=C[C@]2(F)O[C@H]1OC2=O → Cc1coc(F)c1.O=C=O: 18 ± 1, -27 ± 1
ClC1=N[C@]2(Cl)NO[C@H]1N2 → Clc1c[nH]c(Cl)n1.N=O: 20 ± 1, 6 ± 1
Cc1co[nH]on1O → C/C(C=O)=N/O.N=O: 22 ± 1, -39 ± 2
CC1=C=CCC(C)(Cl)O1 → C=CC#CC.CC(=O)Cl: 31 ± 1, -9 ± 1
CC1=C=CCNC1C → C=CC#CC.CC=N: 33 ± 1, 6 ± 1
CC1=COCNC1N → C/C(C=O)=C\N.C=N: 34 ± 1, 17 ± 1
CN1C=CC(C)(S)OC1 → C/N=C/C=C(\C)S.C=O: 41 ± 1, 26 ± 1
C=NC1=COCCP1 → C=C.C=NC(=P)C=O: 44 ± 1, 30 ± 1
CC1=CCOC(F)C1 → C=CC(=C)C.O=CF: 46 ± 1, 18 ± 1
FC1CNC=NS1 → C=CF.N=CN=S: 70 ± 2, 59 ± 2